Isomers, calculated energies in kcal/mol (gas phase, no zero-point energy; best shapes found; ±0.6 kcal/mol)

CCNC1OCCO1  0.0
C/C=N/COCCO  10.8
CCN1COCCO1  36.0
C=CON(CC)CO  42.5

CCSC#CO  0.0
CC[S+]=C=C[O-]  8.3
C/C=[S+]\[C-]=C\O  20.4